Calculated barriers (electronic energies, gas phase; ±0.8 kcal/mol)

**CCCCP(C=N)/N=C\CO**

| product | barrier (kcal/mol) |
|---|---|
| CCCC[PH]1(C=N)N=CCO1 | 37 |
| CCCC/P=C/N.N#CCO | 73 |
| N=CP1CCCCC(CO)N1 | 87 |